Addition, calculated barrier (electronic energies, gas phase; relative to separate molecules; closed-shell steps only; ±0.8 kcal/mol)

(barrier; kcal/mol)
C#[N+][O-].COCC1CS1>>COCC1C[S+]1/C=N\[O-]  19
Br.c1ccc(OC2CS2)cc1>>Br[C@H]1CC=CC=C1O[C@@H]1CS1  47
C1=CCC=C1.FC1CS1>>F[C@]1([C@@H]2C=CCC2)CS1  50
N#CC1CS1.O=CO>>OC(O)N=C=C1CS1  52
BO.c1ccc(CC2CS2)cc1>>BO[C@H]1C=CC(C[C@H]2CS2)=CC1  65
C#N.Nc1ccc(C2CS2)cc1>>N=C[C@H]1C=C(N)C=C=C1[C@H]1CS1  103